Calculated reactions, lowest barriers found (gas phase, no zero-point energy; reactants and products apart; closed-shell steps only; machine-learned potential)

O=C=C(CO)CCS

| product | barrier (eV) | reaction energy (eV) | kind |
|---|---|---|---|
| O=C1SCCC1CO | 1.66 ± 0.03 | -1.35 ± 0.02 |  |
| O=CC1(CO)CCS1 | 2.07 ± 0.09 | -0.16 ± 0.02 |  |
| OCC1CCS1.[C-]#[O+] | 2.23 ± 0.02 | -0.13 ± 0.02 | loss of carbon monoxide |
| C=O.OC#CCCS | 2.38 ± 0.02 | 2.14 ± 0.02 | loss of formaldehyde |
| O=C[C@]1(CO)C[C@@H]1S | 2.42 ± 0.09 | 0.11 ± 0.02 |  |
| C=O.O=C=CCCS | 2.75 ± 0.02 | 0.88 ± 0.03 | loss of formaldehyde |
| O=C1OCC1CCS | 2.84 ± 0.02 | -0.69 ± 0.02 |  |
| C=CS.OC#CCO | 3.14 ± 0.02 | 2.45 ± 0.02 |  |

* * *

C=N[C@H]1O[C@@](C)(S)CC[C@@H]1C

| product | barrier (eV) | reaction energy (eV) | kind |
|---|---|---|---|
| C=N[C@@H](O)[C@@H](C)CCC(C)=S | 1.72 ± 0.03 | 0.43 ± 0.03 |  |
| C=N[C@H]1OC(C)=CC[C@@H]1C.S | 2.43 ± 0.03 | 0.65 ± 0.03 | loss of hydrogen sulfide |
| C=N[C@@H](O)[C@@H](C)CCC(=C)S | 3.00 ± 0.03 | 0.67 ± 0.03 |  |
| C=N/C=C(\C)CCC(C)(O)S | 3.16 ± 0.03 | 0.42 ± 0.03 |  |
| C#N.C[C@H]1CC[C@](C)(S)OC1 | 3.38 ± 0.09 | 0.19 ± 0.03 | loss of hydrogen cyanide |
| C=CCCC(C)(S)O/C=N\C | 3.46 ± 0.03 | 0.78 ± 0.03 |  |
| C.C=N[C@H]1OC(=S)CC[C@@H]1C | 3.67 ± 0.03 | 0.47 ± 0.03 | loss of methane |

* * *

CC1=C2CC2C(Cl)=N1

| product | barrier (eV) | reaction energy (eV) | kind |
|---|---|---|---|
| C=C1C=C(Cl)N=C1C | 0.15 ± 0.02 | -1.87 ± 0.02 | ring opening |
| CC1=NC(Cl)=C2CC12 | 1.76 ± 0.03 | 0.03 ± 0.02 | [1,5] hydrogen shift |
| CC1=N[C@H](Cl)[C@H]2C=C12 | 2.50 ± 0.03 | 0.60 ± 0.02 | [1,5] hydrogen shift |
| CC1=NC(Cl)C2=C1C2 | 2.59 ± 0.03 | 1.00 ± 0.02 | [1,5] hydrogen shift |

* * *

C=CC1=COO1.CC(Cl)=C(N)N

| product | barrier (eV) | reaction energy (eV) | kind |
|---|---|---|---|
| CC(Cl)(CCC1=COO1)C(=N)N | 0.85 ± 0.04 | -1.34 ± 0.04 | addition |
| C=C[C@H]1OO[C@@H]1[C@](C)(Cl)C(=N)N | 1.36 ± 0.04 | -1.42 ± 0.04 | addition |
| C=CC1(C(N)(N)C(=C)Cl)COO1 | 1.63 ± 0.04 | -0.64 ± 0.04 | addition |

* * *

CN(C)OCN(Cl)CO

| product | barrier (eV) | reaction energy (eV) | kind |
|---|---|---|---|
| C=O.CN(C)OCNCl | 1.98 ± 0.03 | 0.78 ± 0.03 | loss of formaldehyde |
| C=NC.OCN(Cl)CO | 2.51 ± 0.03 | -0.81 ± 0.03 |  |
| CNC.O=CN(Cl)CO | 2.52 ± 0.09 | -1.46 ± 0.03 | loss of dimethylamine |
| CN(C)CON(Cl)CO | 3.66 ± 0.03 | -0.12 ± 0.03 |  |

* * *

C#CC(C)O.CC(S)OCCl

| product | barrier (eV) | reaction energy (eV) | kind |
|---|---|---|---|
| C/C(O)=C/CSC(C)OCCl | 2.55 ± 0.09 | -1.80 ± 0.03 |  |